[1,5] hydrogen shift: 9 computed examples (electronic energies, gas phase; closed-shell steps only; ±0.6 kcal/mol)

(barrier; kcal/mol)
O=C(NO)/C(O)=C\O | O=C([NH2+]O)/C(O)=C\[O-] | 19
CC(Cl)/C=C(/F)C=O | C/C(Cl)=C\C(F)=C/O | 36
C=C(C)/C=C\CC(C)C | CC(C)=C/C=C/C(C)C | 37
COC(=O)C/C=C\S(C)(=O)=O | COC(=O)/C=C\C=S(C)(=O)O | 40
FC1C=NC(Cl)=N1 | Fc1cnc(Cl)[nH]1 | 40
N=C=C=CNN | NC#C/C=N/N | 47
O=C(/C=C/CCl)OO | OO/C(O)=C/C=C/Cl | 78
N#C/C=C/Cc1cccs1 | N#C/C=C/C=C1\C=CCS1 | 96
CC(=O)Cc1ccccc1 | CC(=O)C=C1C=CCC=C1 | 99